Calculated reaction path (gas phase, electronic energies; machine-learned potential, ±0.5 kcal/mol)

C#CN/C=C/C → C#CC.C=C=N

13
reactant, positions in Å
C 1.494 -2.636 -0.031
C 1.598 -1.444 0.123
N 1.667 -0.111 0.262
C 0.531 0.708 0.196
C -0.702 0.297 -0.095
C -1.864 1.233 -0.193
H 1.424 -3.684 -0.172
H 2.487 0.262 0.700
H 0.749 1.751 0.385
H -0.872 -0.758 -0.278
H -2.640 0.979 0.528
H -2.322 1.195 -1.182
H -1.554 2.261 -0.007

13
transition state, 61.7 kcal/mol above the reactant
C 0.674 -1.852 -0.090
C 1.737 -1.183 0.132
N 2.198 0.003 0.234
C 0.634 1.160 0.152
C -0.453 0.569 -0.039
C -1.917 0.668 -0.236
H 0.367 -2.808 -0.461
H 2.574 0.224 1.152
H 1.184 2.065 0.282
H -0.108 -0.847 -0.028
H -2.441 0.124 0.549
H -2.203 0.221 -1.187
H -2.251 1.704 -0.224

13
product, 16.0 kcal/mol relative to the reactant
C 1.300 -2.065 0.043
C 2.157 -1.188 0.503
N 2.967 -0.320 0.812
C 0.071 1.294 -0.422
C -1.133 1.255 -0.390
C -2.592 1.214 -0.354
H 1.625 -3.061 -0.208
H 3.131 -0.228 1.810
H 1.133 1.320 -0.447
H 0.267 -1.780 -0.075
H -2.939 0.671 0.523
H -2.983 0.720 -1.242
H -3.005 2.220 -0.316

Changing bonds at start, saddle and product (Å; atoms numbered as listed): N3–C4 1.40, 1.95, 3.54; C5–H10 1.08, 1.46, 3.36; C1–H10 3.03, 1.27, 1.08


C#C/C=C(/Br)OCCl → O=C(Br)C=C=CCCl ([1,5] shift of a group)

12
reactant, positions in Å
C -0.193 0.836 2.329
C -0.676 0.695 1.230
C -1.312 0.561 -0.031
C -0.947 -0.289 -1.002
Br -1.981 -0.428 -2.564
O 0.097 -1.142 -1.045
C 1.333 -0.733 -0.512
Cl 1.958 0.718 -1.325
H 0.230 0.952 3.295
H -2.174 1.181 -0.222
H 2.014 -1.548 -0.717
H 1.268 -0.501 0.544

12
transition state, 49.6 kcal/mol above the reactant
C 0.101 1.770 1.622
C -0.693 1.344 0.805
C -1.553 0.804 -0.139
C -1.000 0.048 -1.221
Br -2.358 -0.882 -2.274
O 0.168 -0.074 -1.489
C 1.536 -1.509 0.044
Cl 2.873 -0.509 0.289
H 0.796 2.147 2.332
H -2.623 0.910 -0.053
H 1.605 -2.254 -0.728
H 0.767 -1.495 0.795

12
product, -29.8 kcal/mol relative to the reactant
C 0.310 0.804 0.958
C -0.493 0.400 0.014
C -1.285 -0.023 -0.944
C -0.729 -0.289 -2.287
Br -2.123 -0.908 -3.522
O 0.392 -0.176 -2.648
C 1.028 -0.146 1.862
Cl 2.792 0.109 1.741
H 0.478 1.865 1.101
H -2.341 -0.184 -0.790
H 0.826 -1.177 1.596
H 0.764 0.025 2.902

Bond lengths, start to saddle to product (Å; atoms in order): O6–C7 1.41, 2.51, 4.56; C1–C7 3.59, 3.91, 1.50